Loss of hydrogen cyanide, calculated (gas phase, electronic energies; products apart; closed-shell steps only; machine-learned potential, ±0.6 kcal/mol)

(reaction energy; kcal/mol)
- C=C=N[C@@]1(C=N)C(=O)O[C@@H]1C → C#N.C=C/N=C1\C(=O)OC1C: 0.1
- C=N[C@@H]1C(=S)[C@H]1Br → C#N.SC1=CC1Br: 9.0
- N#CC(=O)CS → C#N.O=C1CS1: 22.6
- C=C1CC(O)=C(C=N)C1 → C#N.C=C1CC=C(O)C1: 22.6
- CC(C)=C(Cl)CC=N → C#N.CC(C)=C(C)Cl: 7.9
- CO[C@@H]1C[C@@H](C=N)[C@H]1C → C#N.CO[C@@H]1CC[C@H]1C: 9.1